Isomers by computed energy, eV (gas phase, electronic energies; best shapes found)

C=C/C(ON)=C(C)\C=C/O < CC1=C(/C(C)=C\CO)ON1 < C=C=C(ON)/C(C)=C\CO
0.00, 0.37 ± 0.03, 0.91 ± 0.03

O=C(/C=C\O)CCl < O=C/C=C(\O)CCl < O=CCC(=O)CCl < O/C=C\C(O)=C/Cl < OC=C=C(O)CCl
0.00, 0.03 ± 0.02, 0.22 ± 0.02, 0.70 ± 0.02, 1.55 ± 0.02

CSCC(=O)CC(=O)Cl < CSC/C(O)=C\C(=O)Cl < CSCC(=O)/C=C(/O)Cl < CSCC(O)=C=C(O)Cl
0.00, 0.09 ± 0.03, 0.63 ± 0.03, 1.93 ± 0.03

O=C1OC([SiH3])C(CO)=C1S < O=CO[C@@H]([SiH3])[C@H]1COC1=S < O=COC(=S)/C(=C/[SiH3])CO < O/C=C1/C(=S)[C@@H](O)O[C@@H]1[SiH3] < O=COC([SiH3])C(=C=S)CO
0.00, 0.90 ± 0.03, 0.93 ± 0.03, 1.02 ± 0.03, 1.28 ± 0.03

CC(=O)CCC(=O)CO < C=C1CCC(O)(CO)O1 < CC(=O)CC/C(O)=C/O < C=C(CC)OC(=O)CO < C=C(O)CCC(=O)CO < C=C(O)C/C=C(\O)CO
0.00, 0.34 ± 0.02, 0.35 ± 0.02, 0.40 ± 0.02, 0.53 ± 0.02, 1.02 ± 0.02

O=C(/C=C/C1CC1)C[SiH2]O < O=C(/C=C(\O)C[SiH3])C1CC1 < O=C(/C=C(\O)C1CC1)C[SiH3] < OC1=CCCOC(C[SiH3])=C1 < CC[C@@H]1C(=O)[C@H]1C(=O)C[SiH3] < OC(=C=C(O)C1CC1)C[SiH3]
0.00, 1.00 ± 0.03, 1.10 ± 0.03, 1.39 ± 0.03, 1.90 ± 0.03, 2.78 ± 0.03

N=C1OCCOC1CN < NCC1=C(N)OCCO1 < NC/C=C(\N)OCC=O < N=C=C(CN)OCCO
0.00, 0.26 ± 0.03, 0.48 ± 0.03, 1.36 ± 0.03

CC(C=O)[CH-][S+]=N < C=CC1CSNO1 < C[C@@H]1[C@H]2ONS[C@@H]12 < CC1=CC1SNO < C[C@@H]1[C@@H]([O-])[C@H]1[NH+]=S
0.00, 0.92 ± 0.02, 1.24 ± 0.02, 2.43 ± 0.02, 2.58 ± 0.09

C=C(C#N)C1=NNCC(=S)O1 < C=C(C#N)C1=NN2CC2(S)O1 < C=C(C#N)C(=O)/N=N\CC=S < N#CC1=C2OC(=S)CNN2C1 < C=C(C#N)C1=[NH+]NC=C([S-])O1 < C=C(C#N)C1=[O+]C([S-])CN=N1
0.00, 1.02 ± 0.03, 1.24 ± 0.03, 1.39 ± 0.03, 1.94 ± 0.09, 2.34 ± 0.09

O=C(S)/C=C\NCS < OC1(S)C=CNCS1 < C=N/C=C\C(O)(S)S < OC1([S-])CC=[NH+]CS1
0.00, 0.40 ± 0.03, 1.16 ± 0.03, 1.31 ± 0.03